Calculated reactions, lowest barriers found (electronic energies, gas phase; relative to separate molecules; ±0.8 kcal/mol)

C=CCCCC.O/C=C(/Cl)CO

| product | barrier (kcal/mol) | reaction energy (kcal/mol) |
|---|---|---|
| CCCCCCC(O)/C(Cl)=C/O | 38 | -27 |